Calculated reactions, lowest barriers found (gas phase, no zero-point energy; products apart; closed-shell steps only)

product, barrier, reaction energy (kcal/mol)

C=CN(C)C#CF
C[N+]1=CCC(F)=[C-]1	25 ± 1	-11 ± 1


C=C=NC(O)NC
CC#N.CNC=O	14 ± 1	-31 ± 1
C/N=C/O.CC#N	20 ± 1	-20 ± 1
C=C=N.CNC=O	26 ± 1	-3 ± 1
C=C/N=C/O.C=N	35 ± 1	5 ± 1
C=C=NC=O.CN	37 ± 1	12 ± 1
C=C=N/C=N\C.O	53 ± 1	12 ± 1


CN(C#CBr)C[C@H]1S[C@@H]1O
CN(C#CBr)CC(S)C=O	32 ± 1	-5 ± 1
CN(C#CBr)CCSC=O	58 ± 2	-12 ± 1


CC1(F)OC[SiH2]C(=O)O1
CC(=O)OC[SiH2]F.[C-]#[O+]	20 ± 1	-44 ± 1
CC1(F)OC[SiH2]O1.[C-]#[O+]	21 ± 1	-21 ± 1
CC(O)(F)OC[SiH]=C=O	59 ± 1	28 ± 1
CC1(F)OC[SiH]=C(O)O1	63 ± 1	37 ± 1


CCC1=C(Cl)[C@H](Cl)[C@H]1C
C/C=C(CC)/C(Cl)=C/Cl	33 ± 1	-1 ± 1


C#CC[C@H]1CC[C@H](CCl)C1
C=C=C.ClCC1CC=CC1	57 ± 1	23 ± 1


CN(C)[C@H]1CC[C@@H]([N+](=O)[O-])C1
CN(C)C1C=CCC1.O=NO	48 ± 1	20 ± 1
CN(C)C1CC=CC1.O=NO	51 ± 1	19 ± 1
CN(C)[C@H]1CC[C@@H](ON=O)C1	61 ± 1	3 ± 1
CN(C)C1CC/C(=[N+](/[O-])O)C1	69 ± 1	10 ± 1
CN(C)C1CC/C(=[N+](\[O-])O)C1	70 ± 1	10 ± 1
C[N+](C)([O-])[C@H]1CC[C@@H](N=O)C1	73 ± 1	39 ± 1


CC(C)=NC(C)(F)CN
CC(C)=N/C(C)=C\N.F	42 ± 1	11 ± 1
C=C(C)/N=C(\C)CN.F	50 ± 1	17 ± 1
CC1(F)CNC(C)(C)N1	50 ± 1	-12 ± 1
C/C(F)=N/C(C)C.C=N	55 ± 1	21 ± 1
C.C=C(C)/N=C(\F)CN	81 ± 1	19 ± 1
C=C(C)/N=C(/C)F.CN	82 ± 1	23 ± 1